Easiest reactions found, calculated (gas phase, no zero-point energy; closed-shell steps only)

# CC[C@H]1OC(=O)CC(=S)[C@H]1C
- C/C=C/C(C)C(=S)CC(=O)O: activation energy 55 ± 1 kcal/mol, ΔE 8 ± 1 kcal/mol
- CCC1OC(=O)CC(S)=C1C: activation energy 62 ± 1 kcal/mol, ΔE 0 ± 1 kcal/mol  ([1,3] hydrogen shift)
- C=CC(CC)OC(=O)CC=S: activation energy 68 ± 2 kcal/mol, ΔE 22 ± 1 kcal/mol
- CCC(=O)C(C)C(=S)CC=O: activation energy 70 ± 1 kcal/mol, ΔE 17 ± 1 kcal/mol
- CC/C=C(/C)C(=S)CC(=O)O: activation energy 71 ± 1 kcal/mol, ΔE 8 ± 1 kcal/mol


# C=N/C(C(C)=S)=C(\C)NN
- C=NC(/C(C)=N/N)=C(\C)S: activation energy 7 ± 1 kcal/mol, ΔE -1 ± 1 kcal/mol  ([1,5] hydrogen shift)
- C=C(NN)/C(=N\C)C(C)=S: activation energy 43 ± 1 kcal/mol, ΔE 7 ± 1 kcal/mol  ([1,5] hydrogen shift)
- C=N/C(C(C)=N)=C(\C)SN: activation energy 51 ± 2 kcal/mol, ΔE -10 ± 1 kcal/mol  ([1,5] shift of a group)
- C=C1SCN=C1C(C)NN: activation energy 69 ± 1 kcal/mol, ΔE -14 ± 1 kcal/mol


# C#C/C(C)=C/C(C)=C=N
- C#CC(=C)/C=C(/C)C=N: activation energy 33 ± 1 kcal/mol, ΔE -6 ± 1 kcal/mol  ([1,5] hydrogen shift)
- C#C/C(C)=C/C1(C)C=N1: activation energy 62 ± 1 kcal/mol, ΔE 19 ± 1 kcal/mol